Computed reactant, transition state and product (gas phase, electronic energies; from a machine-learned potential, ±2 kcal/mol)

C=C(Br)C(C=N)OB(C)N=O → C#N.CB(N=O)O/C=C(\C)Br (loss of hydrogen cyanide)

Reactant (Å):
C 0.6 -0.0 -1.9
C 0.0 0.9 -1.2
Br -1.0 2.2 -1.9
C 0.1 0.9 0.3
C 1.1 2.0 0.9
N 1.8 2.8 0.2
O 0.6 -0.3 0.9
B -0.2 -1.4 0.9
C -1.7 -1.5 0.6
N 0.5 -2.6 1.5
O 0.9 -3.3 0.5
H 0.5 -0.0 -3.0
H 1.2 -0.8 -1.5
H -0.9 1.1 0.7
H 1.2 2.0 1.9
H 1.7 2.6 -0.8
H -1.8 -2.1 -0.3
H -2.2 -0.6 0.4
H -2.3 -2.0 1.4

Transition state (Å), 43 kcal/mol above it:
C 1.0 0.6 -1.8
C -0.2 0.9 -1.1
Br -1.3 2.2 -1.9
C -0.2 0.8 0.3
C 1.2 2.0 0.6
N 2.2 2.2 -0.1
O 0.4 -0.3 0.8
B -0.3 -1.4 1.0
C -1.8 -1.7 0.7
N 0.5 -2.5 1.6
O 0.9 -3.3 0.7
H 1.0 0.7 -2.9
H 1.4 -0.4 -1.5
H -1.0 1.2 0.8
H 1.0 2.4 1.6
H 1.7 1.4 -1.3
H -1.9 -2.2 -0.2
H -2.4 -0.7 0.6
H -2.3 -2.3 1.5

Product (Å), at +2 kcal/mol:
C 1.4 0.8 -1.7
C 0.1 1.0 -1.1
Br -0.9 2.5 -1.6
C -0.5 0.2 -0.2
C 1.6 3.7 0.7
N 2.6 3.6 0.2
O 0.1 -0.9 0.2
B -0.5 -2.0 0.9
C -2.0 -2.2 1.1
N 0.5 -3.0 1.3
O 0.5 -4.0 0.5
H 1.3 0.7 -2.8
H 1.9 -0.1 -1.4
H -1.5 0.4 0.2
H 0.6 3.9 1.1
H 2.0 1.7 -1.5
H -2.3 -3.0 0.6
H -2.6 -1.3 0.8
H -2.2 -2.4 2.2

Bond lengths, start to saddle to product (Å; atoms in order): C4-C5 1.52, 1.87, 4.19; N6-H16 1.02, 1.47, 2.63; C1-H16 3.08, 1.26, 1.09